Calculated reactions, lowest barriers found (gas phase, no zero-point energy; products apart, ions in contact; closed-shell steps only; machine-learned potential)

# C=CCOC(=O)Cc1ccc(C#N)cc1
→ N#Cc1ccc(CC2(O)CC=CO2)cc1: barrier 76 ± 1 kcal/mol; reaction energy +1 ± 1 kcal/mol

# C=CC(OC(=O)CC(F)F)SC
→ CS/C=C/COC(=O)CC(F)F: barrier 36 ± 1 kcal/mol; reaction energy -1 ± 1 kcal/mol  ([3,3] sigmatropic shift)
→ C/C=C\OC(=O)CC(F)F.C=S: barrier 44 ± 1 kcal/mol; reaction energy +24 ± 1 kcal/mol
→ C/C=C/OC(=O)CC(F)F.C=S: barrier 46 ± 1 kcal/mol; reaction energy +25 ± 1 kcal/mol
→ C=C=CSC.O=C(O)CC(F)F: barrier 52 ± 1 kcal/mol; reaction energy +24 ± 1 kcal/mol
→ CS[C@H]1O/C(=C\C(F)F)O[C@H]1C: barrier 61 ± 1 kcal/mol; reaction energy +10 ± 1 kcal/mol
→ C=CC(OC(=O)/C=C/F)SC.F: barrier 65 ± 1 kcal/mol; reaction energy +20 ± 1 kcal/mol  (loss of hydrogen fluoride)
→ C=CC(O/C(O)=C\C(F)F)SC: barrier 73 ± 1 kcal/mol; reaction energy +26 ± 1 kcal/mol  ([1,3] hydrogen shift)
→ CS[C@H]1OC(=O)C[C@H](F)C[C@H]1F: barrier 107 ± 1 kcal/mol; reaction energy -6 ± 1 kcal/mol

# C=CCOC(=O)CC(N)=O
→ C=CCOC(=O)CC(=N)O: barrier 47 ± 1 kcal/mol; reaction energy +13 ± 1 kcal/mol  ([1,3] hydrogen shift)
→ C=CCOC(=C)O.N=C=O: barrier 53 ± 1 kcal/mol; reaction energy +42 ± 1 kcal/mol  (loss of isocyanic acid)
→ CC1CO/C(=C/C(N)=O)O1: barrier 57 ± 1 kcal/mol; reaction energy +8 ± 1 kcal/mol
→ C=CCOC(=O)/C=C(\N)O: barrier 57 ± 1 kcal/mol; reaction energy +11 ± 1 kcal/mol  ([1,3] hydrogen shift)
→ NC1(O)CC=COC(=O)C1: barrier 69 ± 1 kcal/mol; reaction energy +10 ± 1 kcal/mol
→ C[C@H]1COC(=O)[C@@H]1C(N)=O: barrier 80 ± 1 kcal/mol; reaction energy -21 ± 1 kcal/mol
→ C=CCOC(C)=O.N=C=O: barrier 88 ± 1 kcal/mol; reaction energy +16 ± 1 kcal/mol  (loss of isocyanic acid)

# CPC(=O)/N=C\O
→ CP/C(O)=N/C=O: barrier 4 ± 1 kcal/mol; reaction energy +1 ± 1 kcal/mol  ([1,5] hydrogen shift)
→ C/P=C(\O)NC=O: barrier 45 ± 1 kcal/mol; reaction energy +2 ± 1 kcal/mol
→ C/P=C(O)\N=C/O: barrier 52 ± 1 kcal/mol; reaction energy +16 ± 1 kcal/mol  ([1,3] hydrogen shift)
→ C=P.O=C=NCO: barrier 57 ± 1 kcal/mol; reaction energy +32 ± 1 kcal/mol
→ CP1OC1/N=C\O: barrier 78 ± 2 kcal/mol; reaction energy +12 ± 1 kcal/mol

# C=C/C=C/CC=C
→ C=CCC1C=CC1: barrier 46 ± 1 kcal/mol; reaction energy +12 ± 1 kcal/mol  (ring closure (ring of 4))
→ C1=C[C@H]2C[C@H]2CC1: barrier 46 ± 1 kcal/mol; reaction energy -13 ± 1 kcal/mol
→ C=C[C@H]1C[C@@H]2C[C@@H]21: barrier 68 ± 2 kcal/mol; reaction energy +15 ± 1 kcal/mol
→ C#C.C=CCC=C: barrier 77 ± 1 kcal/mol; reaction energy +44 ± 1 kcal/mol  (loss of acetylene)
→ C=C=C[C@H]1C[C@@H]1C: barrier 77 ± 1 kcal/mol; reaction energy +18 ± 1 kcal/mol
→ C1=CCCCCC=1: barrier 80 ± 1 kcal/mol; reaction energy +10 ± 1 kcal/mol
→ C=CC1=CCCC1: barrier 104 ± 1 kcal/mol; reaction energy -20 ± 1 kcal/mol

# C=CCOC(=O)Cc1ccc(OC)cc1
→ C=C=C.COc1ccc(CC(=O)O)cc1: barrier 65 ± 1 kcal/mol; reaction energy +25 ± 1 kcal/mol
→ C=CCO/C(O)=C/c1ccc(OC)cc1: barrier 77 ± 1 kcal/mol; reaction energy +23 ± 1 kcal/mol  ([1,3] hydrogen shift)

# CC(C)(N)CCS
→ C=C(C)CCS.N: barrier 73 ± 1 kcal/mol; reaction energy +15 ± 1 kcal/mol  (loss of ammonia)
→ C=CC(C)(C)N.S: barrier 73 ± 1 kcal/mol; reaction energy +20 ± 1 kcal/mol  (loss of hydrogen sulfide)
→ C.CC(=N)CCS: barrier 75 ± 1 kcal/mol; reaction energy +11 ± 1 kcal/mol  (loss of methane)
→ C=S.CC(C)(C)N: barrier 80 ± 1 kcal/mol; reaction energy +25 ± 1 kcal/mol
→ CC(C)=N.CCS: barrier 99 ± 1 kcal/mol; reaction energy +15 ± 1 kcal/mol

# C#CC(=O)[C@@]1(C)C[C@@H](O)C1
→ C#C[C@]1(O)O[C@@H]2C[C@@]1(C)C2: barrier 46 ± 1 kcal/mol; reaction energy +5 ± 1 kcal/mol
→ C#CC(=O)C(=C)C.C=CO: barrier 57 ± 2 kcal/mol; reaction energy +18 ± 1 kcal/mol  (retro-[2+2] cycloaddition)
→ C=C=C=O.CC1=CC(O)C1: barrier 57 ± 1 kcal/mol; reaction energy +33 ± 1 kcal/mol
→ C[C@@]12C[C@@H](C1)OC=C=C2O: barrier 75 ± 1 kcal/mol; reaction energy +14 ± 1 kcal/mol
→ C#CC(=O)C(C)(C)CC=O: barrier 78 ± 1 kcal/mol; reaction energy -12 ± 1 kcal/mol

# N=C1C=C/C1=C/N
→ N=CC1=CC=C1N: barrier 29 ± 1 kcal/mol; reaction energy +26 ± 1 kcal/mol  ([1,7] hydrogen shift)
→ N=CC1C=CC1=N: barrier 66 ± 1 kcal/mol; reaction energy +2 ± 1 kcal/mol  ([1,3] hydrogen shift)
→ N=CC1=CCC1=N: barrier 76 ± 1 kcal/mol; reaction energy -2 ± 1 kcal/mol  ([1,5] hydrogen shift)
→ C=C/C(C#N)=C/N: barrier 81 ± 1 kcal/mol; reaction energy -30 ± 1 kcal/mol

# CN(CN)NCN
→ C=NN(C)CN.N: barrier 53 ± 1 kcal/mol; reaction energy +6 ± 1 kcal/mol  (loss of ammonia)
→ C=N.CNNCN: barrier 59 ± 1 kcal/mol; reaction energy +22 ± 1 kcal/mol
→ C=N.CN(N)CN: barrier 62 ± 1 kcal/mol; reaction energy +21 ± 1 kcal/mol
→ CNCN.N=CN: barrier 67 ± 2 kcal/mol; reaction energy -14 ± 1 kcal/mol

# N[C@]1(O)N[C@H](Cl)[C@]1(O)F
→ Cl.N[C@]1(O)N=C[C@]1(O)F: barrier 34 ± 1 kcal/mol; reaction energy +20 ± 1 kcal/mol  (loss of hydrogen chloride)
→ NC(=O)[C@@](O)(F)[C@H](N)Cl: barrier 37 ± 1 kcal/mol; reaction energy -29 ± 1 kcal/mol
→ N/C(O)=[NH+]/C=C(/O)F.[Cl-]: barrier 50 ± 1 kcal/mol; reaction energy -8 ± 1 kcal/mol  (loss of chloride)
→ F.N[C@]1(O)N[C@H](Cl)C1=O: barrier 50 ± 1 kcal/mol; reaction energy +13 ± 1 kcal/mol  (loss of hydrogen fluoride)
→ N=C(O)[C@@](O)(F)[C@H](N)Cl: barrier 54 ± 1 kcal/mol; reaction energy -11 ± 1 kcal/mol

# CS[C@H](CN)C[C@@H](C)O
→ C=CCC(CN)SC.O: barrier 72 ± 1 kcal/mol; reaction energy +18 ± 1 kcal/mol  (loss of water)
→ C/C=C/C(CN)SC.O: barrier 72 ± 1 kcal/mol; reaction energy +16 ± 1 kcal/mol  (loss of water)
→ C.CSC(CN)CC=O: barrier 91 ± 1 kcal/mol; reaction energy +14 ± 1 kcal/mol  (loss of methane)
→ CC=O.CSC(C)CN: barrier 93 ± 1 kcal/mol; reaction energy +15 ± 1 kcal/mol  (loss of acetaldehyde)
→ CSC[C@H](CN)[C@@H](C)O: barrier 98 ± 2 kcal/mol; reaction energy +4 ± 1 kcal/mol